Computed reactions and their energies (gas phase, electronic energies; reactants and products apart; closed-shell steps only; ±3 kJ/mol)

C([SH:3])#[C:4]C1CC1.FC1SC[C:2]1=[NH:1]>>F[C@@H]1SC[C@:2]1([NH2:1])[C:4](=C=[S:3])C1CC1
broken S3–H5; formed N1–H5, C2–C4
reaction energy -141 kJ/mol

C([SH:3])#[C:4]C1CC1.FC1SC[C:2]1=[NH:1]>>F[C@@H]1SC[C@@H:2]1[NH:1][C:4](=C=[S:3])C1CC1
broken S3–H5; formed N1–C4, C2–H5
reaction energy -114 kJ/mol

N#CCC[CH:1]=[N+]([O-])[O-:2]>>N#CCC[C:1]N([O-])[OH:2]
broken C1–H3; formed O2–H3
reaction energy 140 kJ/mol

CC(=[C:1]=O)[O:2][CH2:3]C(F)=[O:4]>>CC([C:1](=O)[O:4]C(F)=[CH2:3])=[O:2]
broken O2–C3; formed C1–O4
reaction energy -67 kJ/mol

C[C:1](OC[C:3](F)=[O:4])=[C:2]=O>>C[C@:1]12OC[C@:3](F)([C:2]1=O)[O:4]2
formed C1–O4, C2–C3
reaction energy 35 kJ/mol

CC(=[C:1]=O)[O:2][CH2:3][C:4](=O)[F:5]>>CC([C:1](=O)[F:5])=[O:2].O=[C:4]=[CH2:3]
broken O2–C3, C4–F5; formed C1–F5
reaction energy -32 kJ/mol

C[C:1](O[CH2:3]C(F)=[O:4])=[C:2]=O>>C[CH:1]1O[CH:3]=C(F)[O:4][C:2]1=O
broken C3–H5; formed C1–H5, C2–O4
reaction energy -57 kJ/mol

O=[C:2]=C(OC[C:3](F)=[O:4])[CH3:1]>>O=[C:2]1C(=[CH2:1])OC[CH:3](F)[O:4]1
broken C1–H5; formed C2–O4, C3–H5
reaction energy -81 kJ/mol

C[C@]1([SiH3])C[C@:1](C)([OH:2])[CH2:3]1>>CC1([SiH3])C[C:1](C)=[CH:3]1.[OH2:2]
broken C1–O2, C3–H4; formed O2–H4
reaction energy 67 kJ/mol

C[C@]1([SiH3])C[C@:2]([CH3:1])([OH:3])C1>>CC1([SiH3])C[C:2](=[CH2:1])C1.[OH2:3]
broken C1–H4, C2–O3; formed O3–H4
reaction energy 74 kJ/mol

C[C@]1([SiH3])C[C@:1](C)([OH:2])[CH2:3]1>>CC([SiH3])(C[C:1](C)=[O:2])[CH3:3]
broken C1–C3, O2–H4; formed C3–H4
reaction energy -68 kJ/mol

C[C@]1([SiH3])C[C@:2]([CH3:1])([OH:3])C1>>CC1([SiH3])C[C:2](=[O:3])C1.[CH4:1]
broken C1–C2, O3–H4; formed C1–H4
reaction energy 33 kJ/mol